Reactions found by calculation (gas phase, electronic energies; machine-learned potential)

C1=[N:1][O:2][C@H:3]2C[C@@H:4]12 → C1=[N:1][CH:4]1C[CH:3]=[O:2] (rearrangement): broken N1–O2, C3–C4; formed N1–C4; ΔE = -6.8 ± 0.4 kcal/mol; activation energy 39.1 ± 2.0 kcal/mol

C1=[N:1]O[C@H:2]2[CH2:3][C@@H:4]12 → C1=[CH:4][CH:3]=[CH:2]O[NH:1]1 (rearrangement): broken C2–C4, C3–H5; formed N1–H5; ΔE = 3.8 ± 0.4 kcal/mol; activation energy 50.0 ± 0.5 kcal/mol

C1=N[O:1][C@H:2]2[CH2:3][C@@H:4]12 → C(/N=[O:1])=[CH:4]/[CH:2]=[CH2:3] (rearrangement): broken O1–C2, C3–C4; ΔE = 13.0 ± 2.0 kcal/mol; activation energy 55.4 ± 2.1 kcal/mol

C1[C@@H]2O[N:2]=[CH:1][C@H]12 → C1[C@@H]2O[NH:2][C:1][C@H]12 ([1,2] hydrogen shift): broken C1–H3; formed N2–H3; ΔE = 33.4 ± 0.4 kcal/mol; activation energy 71.1 ± 0.4 kcal/mol

C1[C@@H:3]2[O:2]N=[CH:1][C@H:4]12 → C1[CH:3]=[C:4]1[CH2:1]N=[O:2] (rearrangement): broken O2–C3, C4–H5; formed C1–H5; ΔE = 51.4 ± 0.4 kcal/mol; activation energy 105.5 ± 0.5 kcal/mol